Substitution at carbon: 5 computed examples (electronic energies, gas phase; relative to the pair in contact; products in contact; closed-shell steps only)

(barrier, reaction energy; eV)
C=[N+]([O-])[O-].COCc1ccncc1 | C=[N+]([O-])OCc1ccncc1.C[O-] | 1.71 ± 0.04 | 1.53 ± 0.04
C=[N+]([O-])[O-].COC(=O)OCN(C)C | C=[N+]([O-])OC.CN(C)COC(=O)[O-] | 2.66 ± 0.04 | -0.22 ± 0.04
C=[N+]([O-])[O-].O=CCS | C=[N+]([O-])OCC=O.[SH-] | 1.40 ± 0.02 | 0.82 ± 0.02
C=[N+]([O-])[O-].O=CCS | O=CCC[N+](=O)[O-].[SH-] | 1.20 ± 0.02 | -0.29 ± 0.02
C=[N+]([O-])[O-].COCc1ccncc1 | O=N[O-].[CH2-][O+](C)Cc1ccncc1 | 3.59 ± 0.10 | 2.71 ± 0.04